Easiest reactions found, calculated (electronic energies, gas phase; products apart; machine-learned potential, ±0.4 kcal/mol)

From C/C(S)=C(\O)S

| product | barrier (kcal/mol) | reaction energy (kcal/mol) | kind |
|---|---|---|---|
| CC(S)C(O)=S | 38.8 | -14.0 |  |
| CC(S)=C=S.O | 42.2 | 18.3 | loss of water |
| CC(=S)C(O)=S.[H][H] | 44.0 | 18.2 | loss of hydrogen |
| CC(S)=C=O.S | 48.4 | 14.5 | loss of hydrogen sulfide |
| CC(S)C(=O)S | 52.6 | -16.0 | [1,3] hydrogen shift |
| C=C(S)C(O)=S.[H][H] | 68.0 | 22.8 | loss of hydrogen |

From C=C(OC)/C(F)=C\C=C\C

| product | barrier (kcal/mol) | reaction energy (kcal/mol) | kind |
|---|---|---|---|
| COC1=C(F)C=CC(C)C1 | 33.7 | -13.7 | ring closure (ring of 6) |